Addition: 15 computed examples (gas phase, no zero-point energy; relative to separate molecules; closed-shell steps only)

(barrier; eV)
Br.C[Si](C)(Cl)Cc1ccc(Cl)cc1>>C[Si](C)(Cl)CC1(Br)C=CC(Cl)=CC1  1.79 ± 0.04
BO.C[Si](C)(Cl)C[SiH3]>>C[Si](C)(Cl)C([SiH3])[BH2-][OH2+]  2.09 ± 0.02
C[Si](C)(Cl)CC(N)=O.[SiH4]>>C[Si](C)(Cl)CC(N)O[SiH3]  1.54 ± 0.03
C[Si](C)(Cl)CS.Oc1ccccc1>>C[Si](C)(Cl)[C@H](S)[C@]1(O)C=CC=CC1  3.41 ± 0.10
C#CC[Si](C)(C)Cl.C#N>>C[Si](C)(Cl)C=C=CC=N  1.41 ± 0.03
C=CC(=C)C.C[Si](C)(Cl)C[SiH3]>>C=C(C)C(C)[SiH2]C[Si](C)(C)Cl  2.53 ± 0.03
C=CC=C.C[Si](C)(Cl)CB(O)O>>C=CCCC(B(O)O)[Si](C)(C)Cl  3.58 ± 0.04
C=COC.C[Si](C)(Cl)CF>>COCCC[Si](C)(Cl)CF  4.26 ± 0.03
C=CC(=C)OC.C[Si](C)(Cl)C[SiH3]>>CO/C(C)=C\C[SiH2]C[Si](C)(C)Cl  2.23 ± 0.04
C=CN(C)C.C[Si](C)(Cl)CCO>>CC(OCC[Si](C)(C)Cl)N(C)C  1.34 ± 0.04
C[Si](C)(Cl)Cc1ccc(C#N)cc1.S>>C[Si](C)(Cl)CC1(S)C=CC(C#N)=CC1  2.54 ± 0.04
C[Si](C)(Cl)COc1ccccc1.F>>C[Si](C)(Cl)COC1=CC(F)CC=C1  2.52 ± 0.04
C=CC(=C)OC.C[Si](C)(Cl)CCO>>C=C[C@H](C[C@H](CO)[Si](C)(C)Cl)OC  4.14 ± 0.04
BO.C[Si](C)(Cl)Cc1cccs1>>BO[C@H]1C=C[C@H](C[Si](C)(C)Cl)S1  2.67 ± 0.04
C=COC.C[Si](C)(Cl)CC(N)=O>>COC(C)OC(=N)C[Si](C)(C)Cl  1.58 ± 0.04